Isomers by computed energy, kcal/mol (electronic energies, gas phase; best shapes found; machine-learned potential, ±0.6 kcal/mol)

| isomer | energy |
|---|---|
| CCCC(P)=C=CO | 0.0 |
| CCCC#CC(O)P | 2.5 |
| CCC/C=C1/OC1P | 7.7 |

| isomer | energy |
|---|---|
| CC(C)(/C=C\O)OBF | 0.0 |
| C=C(F)C(C)(C)OBO | 2.8 |
| BOC(O)C(F)=C(C)C | 49.4 |
| BOC(C)(C)/C(F)=C\O | 53.2 |

| isomer | energy |
|---|---|
| CC=C=NC(=O)Nc1cccs1 | 0.0 |
| CC#CNC(=O)Nc1cccs1 | 9.8 |
| CC#C/N=C(\[O-])[NH2+]c1cccs1 | 40.5 |

| isomer | energy |
|---|---|
| O=C(Br)C/C(O)=C/Br | 0.0 |
| C=C(O)C(Br)C(=O)Br | 3.5 |
| O=C1C[C@](O)(Br)[C@H]1Br | 11.2 |
| O=C1[C@H](Br)C(O)[C@H]1Br | 14.8 |